Calculated reactions (electronic energies, gas phase; closed-shell steps only)

Start: C=C1NC(C)C=C(N)O1
- C/C=C/C(N)=O.C=C=N: activation energy 1.74 ± 0.03 eV
- C=C/C=C(/N)OC(C)=N: activation energy 2.38 ± 0.03 eV
- CC(=O)NC(C)C=C=N: activation energy 2.56 ± 0.03 eV
- C=C1NC(C)CC(=N)O1: activation energy 2.67 ± 0.03 eV
- C=C(O)NC(C)C=C=N: activation energy 3.00 ± 0.03 eV
- CC1=C[C@@]2(N)O[C@@]2(C)N1: activation energy 3.14 ± 0.03 eV
Start: NOC12CSN1N2
- NO[C-]1CSN=[NH+]1: activation energy 1.24 ± 0.02 eV
- NOC1(CS)N=N1: activation energy 1.44 ± 0.09 eV
- C=S=NC(=N)ON: activation energy 1.72 ± 0.09 eV
- NOC1(C[S-])N=[NH+]1: activation energy 2.04 ± 0.02 eV
- N#N.NOC1CS1: activation energy 2.77 ± 0.02 eV
Start: CO/C(CO)=N/CC(C)=O
- CO/C(CO)=N/C=C(\C)O: activation energy 2.85 ± 0.03 eV
- CO/C(CO)=[NH+]/C=C(/C)[O-]: activation energy 2.94 ± 0.03 eV
- C/N=C(\COC(C)=O)OC: activation energy 3.17 ± 0.03 eV
- C=N/C(=C\O)OC.CC=O: activation energy 3.29 ± 0.03 eV
- C=C=O.C=NC(CO)OC: activation energy 3.59 ± 0.03 eV
Start: C[C@@H]1CC[C@]2(C)CCO[C@]12[SiH3]
- C[C@@H]1CC[C@]2(C)CCO[SiH2][C@H]12: activation energy 2.26 ± 0.03 eV
Start: CO/C(C)=N/Cc1ccc(F)cc1
- C=NC(=C)OC.Fc1ccccc1: activation energy 3.12 ± 0.04 eV
Start: CCN(C)[C@@]1(C)[C@@H]2NO[C@@H]21
- CCN(C)C(C)(C=N)C=O: activation energy 1.17 ± 0.09 eV
- CCN(C)/C(C)=C/C=[NH+]\[O-]: activation energy 2.18 ± 0.09 eV